Loss of ethane, calculated reaction energy and barrier (gas phase, no zero-point energy; products apart; closed-shell steps only; from a machine-learned potential)

reaction energy, barrier in kcal/mol
- CC[C@H](N)CC[C@H]([SiH3])Cl → CC.N=CCCC([SiH3])Cl: 18.8 ± 0.6, 105.0 ± 0.6
- CC[C@H]1C=NC[C@H](C)N1C → CC.CC1CN=C=CN1C: 54.8 ± 0.7, 83.5 ± 2.1
- CCO/C(C)=N\CCNC → CC.CNC/C=N/C(C)=O: 0.6 ± 0.7, 66.6 ± 0.7
- CCCC(=C=N)N(C)[SiH3] → C=C(C#N)N(C)[SiH3].CC: -9.5 ± 0.6, 78.4 ± 0.7
- CC[C@](N)(CCF)[C@H](C)S → CC.CC(S)C(=N)CCF: 14.0 ± 0.7, 98.5 ± 0.7
- CCC(=C=CS)CC → CC.CCC#CC=S: 22.0 ± 0.6, 80.6 ± 0.6
- CCC/C(S)=C(\S)CC → C=C(S)C(=S)CC.CC: 20.0 ± 0.6, 65.3 ± 0.7
- CCC/C(S)=C(\S)CC → CC.CCCC(S)=C=S: 26.6 ± 0.6, 74.0 ± 0.6
- CCC/C(S)=C(\S)CC → CC.CCCC1=C(S)S1: 50.2 ± 0.6, 83.3 ± 0.7
- C=C(O)/C(CC)=N/O → C=C(O)C#[N+][O-].CC: 40.0 ± 0.6, 86.0 ± 0.6
- C#C/C(N)=C(\CC)CCC → C#CC(=N)C(=C)CC.CC: 18.9 ± 0.7, 65.9 ± 2.1
- CCP(C)C(C)=C(C)C → C=C(C)/C(C)=P/C.CC: 22.3 ± 0.6, 74.1 ± 0.6